Isomers, calculated energies in eV (gas phase, no zero-point energy; best shapes found)

isomer,energy
C[C@@H]1CCCC[C@]1(C)N,0.00
C[C@@H]1[C@H](C)CCC[C@@H]1N,0.10 ± 0.03
CCCCCCC(C)=N,0.65 ± 0.03
C=C(N)CCCCCC,0.82 ± 0.03
C=CCCC(C)[C-](C)[NH3+],3.90 ± 0.03

---

isomer,energy
CCSNC=C=C(Cl)Cl,0.00
CCSNC(Cl)C#CCl,0.22 ± 0.03
CCSC(Cl)NC#CCl,0.24 ± 0.03

---

isomer,energy
COC/C=C(C)\C=N\C(=O)S,0.00
COC/C=C(C)\C=N\C(O)=S,0.10 ± 0.03
COC/C=C(C)\C=[NH+]\C(=O)[S-],0.26 ± 0.03
COC/C=C(/C)C/N=C1/OS1,2.00 ± 0.03

---

isomer,energy
CS[SiH](O)OC(P)=S,0.00
CS[Si@@H]1O[C@H](PO)S1,0.55 ± 0.02
CS[SiH2]OC1SP1O,0.56 ± 0.02
CS[SiH2]OC(=S)PO,1.19 ± 0.02
CS[SiH2]O/C(S)=P\O,1.52 ± 0.02

---

isomer,energy
CC1=[O+]CCO1,0.00
C=COC(C)=[OH+],0.70 ± 0.01
C/C=[O+]\C(C)=O,0.80 ± 0.01

---

isomer,energy
CC(=N)C(=O)CN,0.00
CC1=NC1(O)CN,1.13 ± 0.02
N=C1CC1(O)CN,1.57 ± 0.02
C[C@@]12NC[C@]1(O)N2,1.60 ± 0.02
C[C]/N=C(\O)CN,2.00 ± 0.02

---

isomer,energy
NCNN/C=C1/SC1Cl,0.00
S[C@@H](Cl)[C@@H]1[C]NNCN1,0.42 ± 0.03
NCNN[C]/C(Cl)=C\S,0.46 ± 0.03
NCNNC#CC(S)Cl,0.67 ± 0.03

---

isomer,energy
C=C(CO)/C(S)=N/C,0.00
C=NC(S)C(=C)CO,0.49 ± 0.03
CN1OC[C@@]2(C)S[C@@H]12,1.32 ± 0.03
C=C1CON(C)C1S,1.48 ± 0.03
C=C1CO[NH+](C)C1[S-],2.22 ± 0.03

---

isomer,energy
O=C1N=C(F)CCN1,0.00
O=C1NCC=C(F)N1,0.03 ± 0.02
N=C(F)CCN=C=O,0.32 ± 0.02
OC1=NCCC(F)=N1,0.41 ± 0.02
OC1=NC(F)=CCN1,0.47 ± 0.02
N=CCC(F)N=C=O,0.65 ± 0.02
NC/C=C(/F)N=C=O,0.96 ± 0.02

---

isomer,energy
C[C@@]1(P)CC[C@@H](S)C1,0.00
CC[C@@]1(C)C[C@@H](S)P1,0.35 ± 0.02
CCC(C)(P)/C=C/S,0.64 ± 0.02
CCC(C)(P)CC=S,0.68 ± 0.02